Calculated reactions, lowest barriers found (electronic energies, gas phase; from a machine-learned potential, ±3 kJ/mol)

product, reaction energy, barrier (kJ/mol)

From C=C=CC(C)C(=S)CC
C=C1S[C@@]2(CC)[C@@H](C)[C@@H]12	-19	120
C#C[C@H]1[C@@H](C)[C@]1(S)CC	+41	139
C=C=CC(C)/C(S)=C/C	+8	262